Easiest reactions found, calculated (electronic energies, gas phase; products apart; closed-shell steps only; from a machine-learned potential)

**CC#C/C=C/N(C)C[N+](=O)[O-]**

| product | barrier (kcal/mol) | reaction energy (kcal/mol) | kind |
|---|---|---|---|
| CC#C[C@H]1ON2CN(C)[C@H]1O2 | 38.3 ± 0.8 | 7.7 ± 0.8 |  |
| CC#C/C=C/N(C)CON=O | 38.5 ± 0.8 | -0.8 ± 0.8 | [1,2] shift of a group |
| O=NO.[CH]N(C)/C=C/C#CC | 42.6 ± 0.8 | 53.3 ± 0.8 |  |
| C=N/C=C/C#CC.CON=O | 87.8 ± 0.8 | 21.6 ± 0.8 |  |

**CN(/C=C/[SiH3])Cc1cccs1**

| product | barrier (kcal/mol) | reaction energy (kcal/mol) | kind |
|---|---|---|---|
| C=C1SC=C[C@H]1[C@H]([SiH3])/C=N\C | 48.1 ± 0.8 | 19.4 ± 0.8 | [3,3] sigmatropic shift |
| C/[N+](=C/c1cccs1)[CH-]C[SiH3] | 48.9 ± 0.8 | 28.1 ± 0.8 | [1,4] hydrogen shift |
| CN(CC=[SiH2])Cc1cccs1 | 69.6 ± 0.8 | 28.4 ± 0.8 | [1,3] hydrogen shift |
| C[NH+](/C=C/[SiH3])[CH-]c1cccs1 | 83.7 ± 0.8 | 59.1 ± 0.8 | [1,2] hydrogen shift |

**CN(/C=C/C(F)(F)F)CCC#N**

| product | barrier (kcal/mol) | reaction energy (kcal/mol) | kind |
|---|---|---|---|
| C/N=C\CC(F)(F)F.C=CC#N | 61.6 ± 0.8 | 22.1 ± 0.8 |  |
| CN1CCC(=N)/C1=C\C(F)(F)F | 95.1 ± 0.8 | -0.8 ± 0.8 |  |

**C=CN(C)CCOC**

| product | barrier (kcal/mol) | reaction energy (kcal/mol) | kind |
|---|---|---|---|
| C/C=N/C.C=COC | 56.8 ± 0.6 | 10.0 ± 0.6 |  |
| C=CN(C)C=C.CO | 72.1 ± 0.6 | 10.0 ± 0.6 | loss of methanol |
| [CH2-]/[N+](C)=C\CCOC | 76.1 ± 0.6 | 27.7 ± 0.6 | [1,4] shift of a group |
| C=CNC.C=COC | 76.6 ± 0.6 | 14.4 ± 0.6 |  |
| CCC1OCCN1C | 85.3 ± 0.6 | -21.1 ± 0.6 |  |
| C/N=C/COC.C=C | 86.2 ± 0.6 | 18.9 ± 0.6 | loss of ethylene |
| C=CN(C)CC.C=O | 89.0 ± 2.1 | 7.9 ± 0.6 | loss of formaldehyde |
| COC1CCCN1C | 93.2 ± 0.6 | -17.7 ± 0.6 |  |
| C=C.C=NCCOC | 104.2 ± 2.1 | 20.8 ± 0.6 | loss of ethylene |
| CO[C@H]1CN(C)[C@H]1C | 104.5 ± 0.6 | 2.5 ± 0.6 |  |